Computed reactions, easiest found (electronic energies, gas phase; products apart; closed-shell steps only; machine-learned potential, ±0.5 kcal/mol)

From CN(C)C1CCO1
  C=CN(C)C.C=O   reaction energy 12.0 kcal/mol   activation energy 34.7 kcal/mol
  C=C.CN(C)C=O   reaction energy -9.3 kcal/mol   activation energy 48.7 kcal/mol
  CN(C)/C=C/CO   reaction energy -8.0 kcal/mol   activation energy 56.8 kcal/mol
  [CH2-]/[N+](C)=C/OCC   reaction energy 33.0 kcal/mol   activation energy 76.0 kcal/mol

---

From c1ccc(CC2CCO2)cc1
  OCC/C=C/c1ccccc1   reaction energy -10.6 kcal/mol   activation energy 62.4 kcal/mol
  C=CCc1ccccc1.C=O   reaction energy 13.1 kcal/mol   activation energy 63.2 kcal/mol
  C=C.O=CCc1ccccc1   reaction energy 7.9 kcal/mol   activation energy 65.3 kcal/mol
  OC/C=C/Cc1ccccc1   reaction energy -6.9 kcal/mol   activation energy 88.1 kcal/mol
  C1=CC2(C=CC1)CC21CCO1   reaction energy 41.8 kcal/mol   activation energy 92.3 kcal/mol